Addition, calculated (electronic energies, gas phase; relative to separate molecules; closed-shell steps only; from a machine-learned potential, ±0.7 kcal/mol)

reaction energy in kcal/mol
O=C=NC[N+](=O)[O-].P>>O=C(P)NC[N+](=O)[O-]  -17.9
C=CCCN=C=O.F>>O=C=NCCCCF  -12.4
O=C=NCc1ccncc1.[SiH4]>>O=C=NCC1C=CN([SiH3])C=C1  -13.6
C=C1CN1C.CCSNC>>CCSN(C)CC1CN1C  -27.1
CN(C)C.CP(C)CN=C=O>>CN(C)C/C(O)=N\CP(C)C  -5.4
C#N.CC(=O)CCN=C=O>>N=CCC(=O)CCN=C=O  -5.3